Lowest calculated barriers found (electronic energies, gas phase; reactants and products apart; closed-shell steps only)

{"reactant": "CC(N)CNS.O=CC1=[PH]=C1", "reactions_kcal_mol": [{"product": "C[C@H](N)CNS[C@@]1(C=O)CP1", "barrier": 25.1, "reaction_energy": -47.4, "error": 0.8, "type": "addition"}, {"product": "C[C@H](N)CN(S)[C@H](O)C1=CP1", "barrier": 37.8, "reaction_energy": -13.6, "error": 0.8, "type": "addition"}]}

---

{"reactant": "C=C=C(C=O)C(C)=C=O", "reactions_kcal_mol": [{"product": "C=C1C2=COC(=O)C12C", "barrier": 43.4, "reaction_energy": 25.7, "error": 2.1}, {"product": "C#C/C(=C\\O)C(C)=C=O", "barrier": 49.6, "reaction_energy": 10.5, "error": 0.4, "type": "[1,5] hydrogen shift"}, {"product": "C#C/C(C=O)=C(/C)C=O", "barrier": 51.0, "reaction_energy": 5.0, "error": 0.4, "type": "[1,5] hydrogen shift"}, {"product": "C#CC1(C=O)C(C)=C1O", "barrier": 66.1, "reaction_energy": 43.4, "error": 0.4}, {"product": "C=C=C1COC(=O)C1=C", "barrier": 77.0, "reaction_energy": -14.8, "error": 0.4}]}

---

{"reactant": "C=CS/N=C(Cl)/C(CO)=N/N", "reactions_kcal_mol": [{"product": "C=CS/N=C(\\Cl)C(=C)N=N.O", "barrier": 45.5, "reaction_energy": 22.0, "error": 0.8, "type": "loss of water"}]}

---

{"reactant": "CCN1CCO1.N[C]C1=CC1O", "reactions_kcal_mol": [{"product": "CCN1CC[C@](N)(C2=C[C@H]2O)O1", "barrier": 63.3, "reaction_energy": -74.7, "error": 0.9}]}